Lowest calculated barriers found (gas phase, no zero-point energy; reactants and products apart)

reaction, barrier, reaction energy (kcal/mol)
C=CN(C)C.CC(=C=O)CCO>>C/C(=C/CO)C(=O)C(C)N(C)C  43 ± 1  -28 ± 1
CCCC=C=O.FB(F)F>>C[C@@H]1C[C@H]1/C=[O+]/[B-](F)(F)F  41 ± 1  -11 ± 1
CCCC=C=O.FB(F)F>>CC/C=C/C=[O+]\[B-](F)(F)F  57 ± 1  -17 ± 1
CCCC=C=O.FB(F)F>>CCC(C=C=O)B(F)F.F  63 ± 1  33 ± 1
CCCC=C=O.FB(F)F>>F[B-](F)(F)[O+]=C1CCCC1  67 ± 1  -36 ± 1
C#CCC(=O)C(=O)CC(C)=O>>CC1(O)C=C=CC(=O)C(=O)C1  47 ± 1  5 ± 1
C#CCC(=O)C(=O)CC(C)=O>>C#C/C=C1/OC1(O)CC(C)=O  53 ± 1  29 ± 1
C#CCC(=O)C(=O)CC(C)=O>>C=C=C.CC1=CC(=O)C(=O)O1  54 ± 1  8 ± 1
C#CCC(=O)C(=O)CC(C)=O>>C#CCC(=O)C(=O)/C=C(\C)O  58 ± 1  5 ± 1
C#CCC(=O)C(=O)CC(C)=O>>CC(=O)CC(=O)C1C=C=CO1  65 ± 1  40 ± 1
C#CCC(=O)C(=O)CC(C)=O>>C#CCC(=O)/C(O)=C/C(C)=O  66 ± 1  -4 ± 1
C#CCC(=O)C(=O)CC(C)=O>>C=C1CC(=O)C(=O)C1C(C)=O  80 ± 2  -27 ± 1
C=CC(CC)CC(=N)F>>C=CC(CC)CC#N.F  49 ± 1  3 ± 1
C=CC(CC)CC(=N)F>>C/C=C/CC(=N)F.C=C  61 ± 1  25 ± 1
C=CC(CC)CC(=N)F>>CC[C@@H]1CC(F)=N[C@H]1C  73 ± 1  -14 ± 1
C=CC(CC)CC(=N)F>>CCC1CCN=C(F)C1  90 ± 1  -16 ± 1
C=CC(CC)CC(=N)F>>C=CC(C)CC.N#CF  108 ± 1  37 ± 1
C[Si](C)(C)CC(Br)=C=O>>C[Si](C)(C)/C=C\C(=O)Br  52 ± 1  -16 ± 1
C[Si](C)(C)CC(Br)=C=O>>C=C=C=O.C[Si](C)(C)Br  58 ± 1  3 ± 1
C[Si](C)(C)CC(Br)=C=O>>C[Si](C)(C)OC1=C(Br)C1  60 ± 1  11 ± 1
C[Si](C)(C)CC(Br)=C=O>>Br.C[Si](C)(C)C=C=C=O  62 ± 2  28 ± 1
C[Si](C)(C)CC(Br)=C=O>>C[Si]1(C)CC(O)=C(Br)C1  64 ± 1  -17 ± 1
C#CC[C@@](C)(N)[C@H](CC)CO>>C=C=C.CCC(CO)C(C)=N  53 ± 1  17 ± 1
C#CC[C@@](C)(N)[C@H](CC)CO>>C=C(N)C(CC)CO.C=C=C  71 ± 1  20 ± 1
C#CC[C@@](C)(N)[C@H](CC)CO>>C#CCC(=C)C(CC)CO.N  79 ± 1  18 ± 1
C#CC[C@@](C)(N)[C@H](CC)CO>>C=C1C[C@@](C)(N)[C@H](CC)[C@H]1O  80 ± 2  -30 ± 1